Calculated reactions, lowest barriers found (gas phase, no zero-point energy; reactants and products apart; closed-shell steps only; machine-learned potential)

From C1COSO1.CC1(C)CC1Cl
* C[C@]1(CSOCCO)C[C@@H]1Cl, barrier 60 ± 2 kcal/mol, ΔE = -20 ± 1 kcal/mol

* * *

From CC1=CC1(O)O
* C=C(C)C(=O)O, barrier 28 ± 1 kcal/mol, ΔE = -56 ± 1 kcal/mol
* C/C=C/C(=O)O, barrier 28 ± 1 kcal/mol, ΔE = -56 ± 1 kcal/mol
* CC1=CC1=O.O, barrier 42 ± 1 kcal/mol, ΔE = 2 ± 1 kcal/mol  (loss of water)

* * *

From N=C=C1CC=CC1=S
* N#CC1=C(S)C=CC1, barrier 18 ± 1 kcal/mol, ΔE = -20 ± 1 kcal/mol  ([1,5] hydrogen shift)
* C1=Cc2sncc2C1, barrier 53 ± 1 kcal/mol, ΔE = -24 ± 1 kcal/mol
* N=C1SC2=CCC=C12, barrier 54 ± 1 kcal/mol, ΔE = 8 ± 1 kcal/mol
* N=C=C1C=CC=C1S, barrier 82 ± 1 kcal/mol, ΔE = 3 ± 1 kcal/mol  ([1,5] hydrogen shift)

* * *

From O=C=C1CO[SiH2]NO1
* O=C=C1CO[SiH2]ON1, barrier 47 ± 2 kcal/mol, ΔE = -22 ± 1 kcal/mol
* C=C1ON[SiH2]OC1=O, barrier 53 ± 1 kcal/mol, ΔE = -30 ± 1 kcal/mol  ([1,3] shift of a group)
* C=C(C=O)ON[SiH]=O, barrier 55 ± 1 kcal/mol, ΔE = -1 ± 1 kcal/mol